Lowest calculated barriers found (electronic energies, gas phase; reactants and products apart)

reactant: C#N.COC=[N+]=[N-]
product: COC1C=NN=N1
barrier: 44 ± 2 kJ/mol
reaction energy: -79 ± 2 kJ/mol

reactant: C#N.COC=[N+]=[N-]
product: COC1N=CN=N1
barrier: 52 ± 2 kJ/mol
reaction energy: -137 ± 2 kJ/mol

reactant: C#N.COC=[N+]=[N-]
product: CO/C=N\N1C=N1
barrier: 131 ± 2 kJ/mol
reaction energy: 94 ± 2 kJ/mol

* * *

reactant: Cc1ccc(C=[N+]=[N-])cc1.S
product: Cc1ccc(CS)cc1.N#N
barrier: 117 ± 9 kJ/mol
reaction energy: -264 ± 3 kJ/mol

reactant: Cc1ccc(C=[N+]=[N-])cc1.S
product: Cc1ccc(C(S)N=N)cc1
barrier: 122 ± 3 kJ/mol
reaction energy: -38 ± 3 kJ/mol

reactant: Cc1ccc(C=[N+]=[N-])cc1.S
product: Cc1ccc(/C=N/NS)cc1
barrier: 137 ± 3 kJ/mol
reaction energy: -36 ± 3 kJ/mol

reactant: Cc1ccc(C=[N+]=[N-])cc1.S
product: CC1=CC=C(C=[N+]=[N-])C(S)C1
barrier: 232 ± 3 kJ/mol
reaction energy: 41 ± 3 kJ/mol

* * *

reactant: S.[N-]=[N+]=COC(F)(F)F
product: N=NC(S)OC(F)(F)F
barrier: 104 ± 3 kJ/mol
reaction energy: -90 ± 3 kJ/mol

reactant: S.[N-]=[N+]=COC(F)(F)F
product: FC(F)(F)O/C=N\NS
barrier: 141 ± 3 kJ/mol
reaction energy: -78 ± 3 kJ/mol

* * *

reactant: BO.[N-]=[N+]=CN
product: BO.N=CN=N
barrier: 101 ± 2 kJ/mol
reaction energy: -13 ± 2 kJ/mol

* * *

reactant: BO.[N-]=[N+]=CCF
product: FCC1N=N[BH2-][OH+]1
barrier: 92 ± 2 kJ/mol
reaction energy: 7 ± 2 kJ/mol

reactant: BO.[N-]=[N+]=CCF
product: OB/N=N\CCF
barrier: 107 ± 2 kJ/mol
reaction energy: -135 ± 2 kJ/mol

reactant: BO.[N-]=[N+]=CCF
product: [H][H].[N-]=[N+]=C(BO)CF
barrier: 140 ± 2 kJ/mol
reaction energy: -54 ± 2 kJ/mol

* * *

reactant: C#CCC=[N+]=[N-].c1c[nH]cn1
product: C#CC[C@H]1N=N[C@@H]2NC=N[C@H]12
barrier: 88 ± 3 kJ/mol
reaction energy: -98 ± 3 kJ/mol

reactant: C#CCC=[N+]=[N-].c1c[nH]cn1
product: C#CC[C@H]1N=N[C@H]2NC=N[C@@H]12
barrier: 88 ± 3 kJ/mol
reaction energy: -98 ± 3 kJ/mol

reactant: C#CCC=[N+]=[N-].c1c[nH]cn1
product: C#CC[C@H]1N=N[C@H]2NC=CN12
barrier: 126 ± 3 kJ/mol
reaction energy: -27 ± 3 kJ/mol